Calculated reaction path (gas phase, no zero-point energy; ±2 kJ/mol)

COC([O-])(O)/C=C\c1ccco1 → COC(=O)C(O)[CH-]c1ccco1 ([1,2] shift of a group)

Reactant (Å):
C -1.35 0.59 -0.74
C -0.93 -0.66 -0.96
C 0.33 -1.38 -0.50
O 1.07 -0.85 0.41
O -0.21 -2.71 -0.18
C 0.77 -3.53 0.39
C -0.75 1.69 0.00
C 0.36 1.89 0.78
C 0.31 3.26 1.19
C -0.82 3.79 0.65
O -1.48 2.86 -0.08
H -2.29 0.89 -1.20
H -1.57 -1.28 -1.57
H 1.58 -3.74 -0.31
H 0.28 -4.47 0.66
H 1.20 -3.07 1.28
H 1.07 1.11 0.98
H 1.01 3.78 1.81
H -1.27 4.77 0.68
O 1.09 -1.60 -1.75
H 1.91 -1.14 -1.52

Transition state (Å), 70 kJ/mol above it:
C -1.20 0.56 -0.79
C -0.79 -0.76 -0.97
C 0.12 -1.49 -0.07
O 1.05 -1.07 0.58
O -0.25 -2.80 0.02
C 0.65 -3.60 0.76
C -0.57 1.64 -0.10
C 0.59 1.87 0.62
C 0.55 3.23 1.04
C -0.60 3.76 0.57
O -1.30 2.81 -0.13
H -2.07 0.86 -1.35
H -1.52 -1.40 -1.42
H 1.61 -3.66 0.25
H 0.20 -4.59 0.81
H 0.81 -3.20 1.75
H 1.35 1.13 0.81
H 1.29 3.76 1.62
H -1.06 4.73 0.63
O 0.46 -1.18 -2.34
H 1.01 -0.40 -2.25

Product (Å), at 34 kJ/mol:
C -1.08 0.29 -0.86
C -0.26 -0.82 -1.41
C 0.37 -1.59 -0.27
O 1.40 -1.35 0.30
O -0.42 -2.64 0.10
C -0.00 -3.28 1.29
C -0.49 1.39 -0.23
C 0.80 1.72 0.21
C 0.72 3.04 0.76
C -0.56 3.46 0.63
O -1.31 2.48 0.02
H -2.09 0.39 -1.21
H -0.92 -1.51 -1.93
H 1.02 -3.65 1.20
H -0.69 -4.11 1.44
H -0.05 -2.60 2.14
H 1.64 1.05 0.22
H 1.53 3.60 1.20
H -1.08 4.36 0.89
O 0.77 -0.45 -2.35
H 1.03 0.43 -2.09

Changing bonds at start, saddle and product (Å; atoms numbered as listed): C3–O20 1.48, 2.32, 2.41; C2–O20 2.37, 1.90, 1.45